Computed reactions and barriers (electronic energies, gas phase; reactants and products apart; closed-shell steps only; from a machine-learned potential)

reactant: C[Si]1(C)[CH:3]([CH2:2]C(N)=[CH2:1])[CH2:4]1
product: C[Si]1(C)[CH:3]=[CH:4]1.NC([CH3:1])=[CH2:2]
bonds: broken C2-C3, C4-H5; formed C1-H5
barrier: 53.7 ± 0.6 kcal/mol
reaction energy: 26.9 ± 0.6 kcal/mol

reactant: C=C(N)C[CH:1]1[CH2:2][Si:3]1(C)C
product: C=C(N)C/[CH:1]=[CH:2]/[SiH:3](C)C
bonds: broken C1-Si3, C2-H4; formed Si3-H4
barrier: 63.3 ± 0.6 kcal/mol
reaction energy: -10.2 ± 0.6 kcal/mol

reactant: C[Si]1(C)CC1CC(=[CH2:1])[NH2:2]
product: C[Si]1(C)CC1CC([CH3:1])=[NH:2]
bonds: broken N2-H3; formed C1-H3
barrier: 64.9 ± 0.6 kcal/mol
reaction energy: -4.3 ± 0.6 kcal/mol

reactant: C=C(N)C[CH:1]1C[Si:2]1(C)[CH3:3]
product: C=C(N)C[CH2:1]C[Si:2](C)=[CH2:3]
bonds: broken C1-Si2, C3-H4; formed C1-H4
barrier: 74.5 ± 0.6 kcal/mol
reaction energy: 12.1 ± 0.6 kcal/mol

reactant: C=C(N)CC1[CH2:1][Si:2]1(C)[CH3:3]
product: C=C(N)CC([CH3:1])[Si:2](C)=[CH2:3]
bonds: broken C1-Si2, C3-H4; formed C1-H4
barrier: 78.3 ± 2.1 kcal/mol
reaction energy: 13.5 ± 0.6 kcal/mol

reactant: c1cc(-c2cc[nH:1][n:2]2)ccn1
product: c1cc(-c2cc[n:1][nH:2]2)ccn1
bonds: broken N1-H3; formed N2-H3
barrier: 51.2 ± 0.8 kcal/mol
reaction energy: 1.5 ± 0.8 kcal/mol

reactant: c1cc(-c2c[cH:1][nH:2]n2)ccn1
product: C1=C(c2ccncc2)N=[N:2][CH2:1]1
bonds: broken N2-H3; formed C1-H3
barrier: 55.2 ± 0.8 kcal/mol
reaction energy: 27.3 ± 0.8 kcal/mol

reactant: c1cc(-c2c[cH:1][nH:2]n2)ccn1
product: C1=[C-:1][NH2+:2]N=C1c1ccncc1
bonds: broken C1-H3; formed N2-H3
barrier: 89.6 ± 0.8 kcal/mol
reaction energy: 71.3 ± 0.8 kcal/mol

reactant: c1[nH]nc(-c2c[cH:2]nc[cH:3]2)[cH:1]1
product: C1=N[CH2:2]C=C2C3=NNC=[C:1]3[CH:3]12
bonds: broken C1-H4; formed C1-C3, C2-H4
barrier: 144.5 ± 0.8 kcal/mol
reaction energy: 71.5 ± 0.8 kcal/mol

reactant: OB(O)c1cc[n:2][nH:1]1
product: OB(O)c1cc[nH:2][n:1]1
bonds: broken N1-H3; formed N2-H3
barrier: 53.9 ± 0.6 kcal/mol
reaction energy: 2.6 ± 0.6 kcal/mol

reactant: OB(O)[c:1]1ccn[nH:2]1
product: OB(O)[CH:1]1C=CN=[N:2]1
bonds: broken N2-H3; formed C1-H3
barrier: 58.1 ± 0.6 kcal/mol
reaction energy: 29.0 ± 0.6 kcal/mol

reactant: OB(O)c1[cH:1]c[n:3][nH:2]1
product: OB(O)C([CH:1]1C=[N:3]1)=[NH:2]
bonds: broken N2-N3; formed C1-N3
barrier: 87.3 ± 2.1 kcal/mol
reaction energy: 48.6 ± 0.6 kcal/mol

reactant: OB(O)c1c[cH:3][n:2][nH:1]1
product: OB(O)C(C=[C:3]=[NH:2])=[NH:1]
bonds: broken N1-N2, C3-H4; formed N2-H4
barrier: 96.3 ± 0.6 kcal/mol
reaction energy: 28.6 ± 0.6 kcal/mol

reactant: C[C:1](ON)(C(CN)=[O:4])[CH2:2][OH:3]
product: C/[C:1](ON)=C(\CN)[OH:4].[CH2:2]=[O:3]
bonds: broken C1-C2, O3-H5; formed O4-H5
barrier: 48.5 ± 0.7 kcal/mol
reaction energy: 33.2 ± 0.7 kcal/mol

reactant: NCC(=O)[C:2](CO)([CH3:1])[O:3]N
product: NCC(=O)[C:2](CO)=[CH2:1].N[OH:3]
bonds: broken C1-H4, C2-O3; formed O3-H4
barrier: 72.4 ± 0.7 kcal/mol
reaction energy: 20.1 ± 0.7 kcal/mol

reactant: CC(CO)(ON)C(=[O:1])[CH2:2]N
product: CC(CO)(ON)/C([OH:1])=[CH:2]\N
bonds: broken C2-H3; formed O1-H3
barrier: 74.9 ± 0.7 kcal/mol
reaction energy: 16.4 ± 0.7 kcal/mol

reactant: CC(CO)(ON)[C:1](=O)[CH2:2][NH2:3]
product: CC(CO)(ON)[CH:1]=O.[CH2:2]=[NH:3]
bonds: broken C1-C2, N3-H4; formed C1-H4
barrier: 93.5 ± 2.1 kcal/mol
reaction energy: 29.9 ± 0.7 kcal/mol

reactant: C[C:1](ON)(C(=O)CN)[CH2:2][OH:3]
product: C[CH:1](ON)C(=O)CN.[CH2:2]=[O:3]
bonds: broken C1-C2, O3-H4; formed C1-H4
barrier: 102.9 ± 0.7 kcal/mol
reaction energy: 23.4 ± 0.7 kcal/mol

reactant: C=C(C)O[BH2:1].N1S[C:3]1=[CH2:2]
product: C=C(C)O[BH:1][CH2:2][CH:3]1NS1
bonds: broken B1-H4; formed B1-C2, H4-C3
barrier: 15.6 ± 0.7 kcal/mol
reaction energy: -43.4 ± 0.6 kcal/mol

reactant: C=C(C)O[BH2:1].N1S[C:3]1=[CH2:2]
product: C=C(C)O[BH:1][C:3]1([CH3:2])NS1
bonds: broken B1-H4; formed B1-C3, H4-C2
barrier: 17.9 ± 0.6 kcal/mol
reaction energy: -48.3 ± 0.7 kcal/mol

reactant: BO[C:1](C)=[CH2:2].S1C(=[CH2:3])[NH:4]1
product: BO[CH:1](C)[CH2:2][CH2:3]C1=[N:4]S1
bonds: broken N4-H5; formed C1-H5, C2-C3
barrier: 30.3 ± 0.6 kcal/mol
reaction energy: -33.2 ± 0.6 kcal/mol

reactant: COC(=O)c1cc(SC)[n:2][nH:1]1
product: COC(=O)c1cc(SC)[nH:2][n:1]1
bonds: broken N1-H3; formed N2-H3
barrier: 53.2 ± 0.8 kcal/mol
reaction energy: 3.5 ± 0.8 kcal/mol

reactant: COC(=O)[c:1]1cc(SC)n[nH:2]1
product: COC(=O)[CH:1]1C=C(SC)N=[N:2]1
bonds: broken N2-H3; formed C1-H3
barrier: 59.6 ± 0.8 kcal/mol
reaction energy: 33.7 ± 0.8 kcal/mol

reactant: CSc1n[nH][c:2](C(=O)O[CH3:3])[cH:1]1
product: CSC1=NN[C:2]2(C(=O)O[CH2:3]2)[CH2:1]1
bonds: broken C3-H4; formed C1-H4, C2-C3
barrier: 81.2 ± 2.1 kcal/mol
reaction energy: 26.9 ± 0.8 kcal/mol